Easiest reactions found, calculated (electronic energies, gas phase; products apart; closed-shell steps only; machine-learned potential)

product, reaction energy, barrier (eV)

Start: CO[C@H](C)[C@@](C)(CF)OC
C=C(CF)C(C)OC.CO	0.71 ± 0.03	2.93 ± 0.03  (loss of methanol)
C=CC(C)(CF)OC.CO	0.80 ± 0.03	3.04 ± 0.03  (loss of methanol)
CO.CO/C(C)=C(\C)CF	0.64 ± 0.03	3.08 ± 0.03  (loss of methanol)
C=O.CO[C@H](C)[C@@H](C)CF	0.41 ± 0.03	3.81 ± 0.09  (loss of formaldehyde)
CC[C@](CF)(OC)[C@@H](C)O	-0.46 ± 0.03	4.78 ± 0.09

Start: CCC1(S)COC=N1
CCC1([S-])COC=[NH+]1	0.99 ± 0.02	1.50 ± 0.02  ([1,3] hydrogen shift)
CC/C(CS)=N/C=O	0.02 ± 0.03	2.14 ± 0.02
CCc1cocn1.S	0.23 ± 0.02	2.26 ± 0.03  (loss of hydrogen sulfide)
C/C=C1/COC=N1.S	0.74 ± 0.02	2.54 ± 0.09  (loss of hydrogen sulfide)
C=C.SC1=NCOC1	1.42 ± 0.03	2.98 ± 0.03  (loss of ethylene)
CCC/C(S)=N\C=O	-0.02 ± 0.03	3.12 ± 0.03
CCC12COCN1S2	0.95 ± 0.02	3.29 ± 0.09